[4+2] cycloaddition, calculated reaction energy and barrier (gas phase, electronic energies; relative to separate molecules; ±0.04 eV)

(reaction energy, barrier; eV)
CC1=C(F)CN1.S=C=C=CCCl | C[C@]12NC[C@@]1(F)SC#C[C@@H]2CCl | -0.57 | 1.05
C=C(Cl)C(=O)Cl.N=C1CC=C1Cl | N=C1C[C@H]2OC(Cl)=C(Cl)C[C@@]12Cl | -0.93 | 1.10
C=C(O)N(C)O.C=CC(=C)Br | CN(O)C1(O)CC=C(Br)CC1 | -1.98 | 1.03
C=C(Cl)C(=O)Cl.N=C1CC=C1Cl | O=C(Cl)[C@]1(Cl)CNC2=C(Cl)[C@@H]1C2 | 0.75 | 1.47
C#CC(=C)C#C.N#CC(=N)O | C#CC1=C=CC(C(=N)O)=NC1 | -0.32 | 1.25
C#CC(=C)C#C.N#CC(=N)O | C#CC1=C=CNC(O)(C#N)C1 | -0.31 | 1.54
C/N=C1\N=CC1=O.CC1OC=CO1 | C[C@H]1O[C@@H]2[C@H]3N=C(C3=O)N(C)[C@@H]2O1 | 0.40 | 1.09
C=C(P)/N=N/Cl.O=C1CCNN1 | PC1=NN(Cl)C2(CCNN2)OC1 | -0.16 | 1.12
C=C(Cl)C(=O)Cl.N=C1CC=C1Cl | ClC1=CCC12NCC(Cl)=C(Cl)O2 | -0.48 | 0.87
C#C/C=C/CO.C#CNCCl | OCC1C=C=CC(NCCl)=C1 | -1.63 | 1.36
COC#CC=N.CON1OP1C(=O)CCl | COC1=C=CNC(CCl)(P2ON2OC)O1 | -0.75 | 1.45
CC1=C(O)C1F.N=C(S)/C=C/N | C[C@]12NC(S)=C[C@@H](N)[C@@]1(O)[C@@H]2F | -1.76 | 0.96